Computed reactions and barriers (electronic energies, gas phase; products apart; closed-shell steps only; machine-learned potential)

C(#COc1ccccc1)CS([CH3:1])=[O:2] → C(#COc1ccccc1)C[S+]([CH2-:1])[OH:2] ([1,3] hydrogen shift): broken C1–H3; formed O2–H3; activation energy 214 ± 4 kJ/mol, energy change 120 ± 4 kJ/mol

c1ccc(O[C:1]#[C:2]CS([CH3:3])=[O:4])cc1 → c1ccc(O/[CH:1]=[C:2]2/C[S+]([CH2-:3])[O:4]2)cc1 (rearrangement): broken C3–H5; formed C1–H5, C2–O4; activation energy 388 ± 4 kJ/mol, energy change 18 ± 4 kJ/mol

C[C:1]#C[O:2][C:3](=O)[CH3:4] → C[CH:1]=C=[O:2].O=[C:3]=[CH2:4] (loss of ketene): broken O2–C3, C4–H5; formed C1–H5; activation energy 197 ± 1 kJ/mol, energy change 22 ± 1 kJ/mol

CC(=O)OC#[C:2][CH3:1] → CC(=O)O[C][CH:2]=[CH2:1] ([1,2] hydrogen shift): broken C1–H3; formed C2–H3; activation energy 322 ± 1 kJ/mol, energy change 105 ± 1 kJ/mol

CC#COC([CH3:1])=[O:2] → CC#COC(=[CH2:1])[OH:2] ([1,3] hydrogen shift): broken C1–H3; formed O2–H3; activation energy 323 ± 1 kJ/mol, energy change 107 ± 1 kJ/mol

c1csc([C:1]#[C:2][CH2:3]c2scc[cH:4]2)c1 → C1=C[CH:4]2C(=[CH:3][CH:2]=[C:1]2c2cccs2)S1 (rearrangement): broken C3–H5; formed C1–C4, C2–H5; activation energy 278 ± 4 kJ/mol, energy change -42 ± 4 kJ/mol

C[C:1]#C[C:2](F)(F)[F:3] → C[C:1](=C=[C:2](F)F)[F:3] ([1,3] shift of a group): broken C2–F3; formed C1–F3; activation energy 285 ± 2 kJ/mol, energy change 72 ± 2 kJ/mol

F[C:2](F)(C#C[CH3:1])[F:3] → F[C:2](F)=C=C=[CH2:1].[FH:3] (loss of hydrogen fluoride): broken C1–H4, C2–F3; formed F3–H4; activation energy 327 ± 2 kJ/mol, energy change 161 ± 2 kJ/mol

C[C:2]#[C:1][C:3](F)(F)[F:4] → C[C:2]1=[C:1]([F:4])[C:3]1(F)F (rearrangement): broken C3–F4; formed C1–F4, C2–C3; activation energy 367 ± 2 kJ/mol, energy change 111 ± 2 kJ/mol

CC([NH:3][CH2:2]C#[C:1][SiH3])=[O:4] → CC(=[NH:3])[O:4][C:1]([SiH3])=C=[CH2:2] ([3,3] sigmatropic shift): broken C2–N3; formed C1–O4; activation energy 243 ± 2 kJ/mol, energy change 96 ± 2 kJ/mol

[SiH3]C#CCNC([CH3:1])=[O:2] → [SiH3]C#CCNC(=[CH2:1])[OH:2] ([1,3] hydrogen shift): broken C1–H3; formed O2–H3; activation energy 282 ± 2 kJ/mol, energy change 103 ± 2 kJ/mol

CC(=O)[NH:3]C[C:2]#[C:1][SiH3] → CC(=O)[N:3]1C/[C:2]1=[CH:1]\[SiH3] (rearrangement): broken N3–H4; formed C1–H4, C2–N3; activation energy 335 ± 2 kJ/mol, energy change 75 ± 2 kJ/mol

O=[C:2]([NH:1]CC#C[SiH3])[CH3:3] → O=[C:2]=[N:1]CC#C[SiH3].[CH4:3] (loss of methane): broken N1–H4, C2–C3; formed C3–H4; activation energy 363 ± 2 kJ/mol, energy change 77 ± 2 kJ/mol

C[C:3](N[CH2:2]C#[C:1][SiH3])=[O:4] → C[C:3]1([OH:4])N[CH:2]=C=[C:1]1[SiH3] (rearrangement): broken C2–H5; formed C1–C3, O4–H5; activation energy 383 ± 9 kJ/mol, energy change 213 ± 2 kJ/mol

C=CC[C:1]#C[CH2:2][CH2:3][OH:4] → C=CC[CH:1]=C=[CH2:2].[CH2:3]=[O:4] (loss of formaldehyde): broken C2–C3, O4–H5; formed C1–H5; activation energy 206 ± 1 kJ/mol, energy change 95 ± 1 kJ/mol

OC[CH2:2]C#[C:1]C[CH:3]=[CH2:4] → OC[CH:2]=C=[C:1]1C[CH:3]1[CH3:4] (rearrangement): broken C2–H5; formed C1–C3, C4–H5; activation energy 249 ± 2 kJ/mol, energy change 66 ± 2 kJ/mol

C=C[CH2:3][C:2]#[C:1]CCO → C=C[CH:3]1[C:1](CCO)=[CH:2]1 (rearrangement): broken C3–H4; formed C1–C3, C2–H4; activation energy 305 ± 1 kJ/mol, energy change 74 ± 1 kJ/mol

C=CC[C:2]#[C:1]CC[OH:3] → C=CC/[CH:2]=[C:1]1\CC[O:3]1 (rearrangement): broken O3–H4; formed C1–O3, C2–H4; activation energy 341 ± 2 kJ/mol, energy change -15 ± 1 kJ/mol

C=CCC#C[CH2:1][CH2:2][OH:3] → C=CCC#C[CH3:1].[CH2:2]=[O:3] (loss of formaldehyde): broken C1–C2, O3–H4; formed C1–H4; activation energy 397 ± 1 kJ/mol, energy change 81 ± 1 kJ/mol